Isomers by computed energy, kcal/mol (gas phase, electronic energies; best shapes found; from a machine-learned potential, ±0.6 kcal/mol)

C=CC/C(N)=P/C(C=S)OC < C=CCC(N)PC(=C=S)OC < C=CC[C@@H](N)P1C(=S)[C@@H]1OC
0.0, 16.7, 20.0

CC1=C[C@@H](C)[C@@](N)(Cl)C1=C=N < CC/C=C(/C)C(=C=N)C(=N)Cl < CC1=C[C@@H](C)[C@@](N)(Cl)[C@@]12C=N2 < CC(=C=C=N)[C@@H]1[C@@H](C)[C@@]1(N)Cl
0.0, 11.9, 17.9, 39.1

CC(Cl)(CO)C(=O)F < C=C(CO)C(O)(F)Cl < C[C@]1(O)CO[C@]1(F)Cl < C[C@@]1([C@@](O)(F)Cl)CO1 < [CH2-]/[O+]=C(/C)C(O)(F)Cl
0.0, 19.7, 23.9, 26.2, 73.4

C[SiH2]COC(C)=O < C=C(C)O[SiH2]CO < CC1(O)C[SiH2]CO1 < CC(=O)C[SiH2]CO < C/C(O)=C/[SiH2]CO < C=C(O)C[SiH2]CO
0.0, 5.5, 9.7, 11.4, 18.6, 24.6

C=C(C(C)=O)C(C)Br < C/C=C(/CBr)C(C)=O < CC1=C(C(C)Br)CO1 < C=C=C(CO)C(C)Br
0.0, 1.6, 24.6, 28.7

C[C@@H]1NN=C[C@@H](N)[C@H]1C=O < C[C@@H]1NN=C[C@H]2N[C@H](O)[C@@H]12 < C[C@@H]1[NH2+]N=C[C@@H](N)/C1=C\[O-] < C[C@@H]1NN[C][C@@H](N)[C@H]1C=O
0.0, 11.8, 40.4, 41.0